Isomers, calculated energies in kJ/mol (gas phase, no zero-point energy; best shapes found; ±3 kJ/mol)

NC1=CC=CCC(Cl)C1  0
N=C1CC=CCC(Cl)C1  8
C=C1[C@@H]2C[C@H](Cl)C[C@]12N  117
N[C@@]12CC1=CC[C@H](Cl)C2  142

O=C1OB(O)CC/C1=N\O  0
CCB(O)OC(=O)C#[N+][O-]  125
C=C(N=O)C(=O)OB(C)O  130
O=C=C(CCB(O)O)N=O  134
O=C1OB([O-])CC/C1=[NH+]\O  231